Isomers by computed energy, kcal/mol (electronic energies, gas phase; best shapes found; machine-learned potential, ±0.7 kcal/mol)

isomer,energy
C=CC(=N)C#CF,0.0
C=C(C#CF)C=N,0.2
FC=C=C1C=CN1,8.7
FC#CC1CC=N1,15.3
C=CN[C]C#CF,38.4
FC#C[C@]12C[C@H]1N2,44.0

isomer,energy
C=N[C@](F)(CC)[C@@H](Cl)C(=O)O,0.0
CCC1(F)NCOC(O)=C1Cl,5.5
C=NC(F)(CC)C(Cl)=C(O)O,17.1
CCC(F)(NCO)C(Cl)=C=O,24.6

isomer,energy
CC#C/C(SC)=C(\[SiH3])CC,0.0
CC=C=C(SC)C1([SiH3])CC1,9.8
CCC1[SiH2]C(C)=C=C1SC,10.4
CC=C=C(SC)C(=[SiH2])CC,21.4

isomer,energy
NC(=O)c1ccc(Cl)cc1,0.0
N=C(O)c1ccc(Cl)cc1,11.4
NC1(Cl)C=CC(=C=O)C=C1,46.5

isomer,energy
C=C(CC)c1ccc(CCl)cc1,0.0
C=CC(C)c1ccc(CCl)cc1,3.1
ClCc1ccc(C2CCC2)cc1,6.8

isomer,energy
O=NOc1ccc([N+](=O)[O-])cc1,0.0
O=NOc1ccc(ON=O)cc1,2.0
O=NOC1=CC2O[N+]([O-])=C2C=C1,55.9
O=NO[C@]12C=CC3=[N+]([O-])O[C@H]1[C@@H]32,92.5